Easiest reactions found, calculated (gas phase, no zero-point energy; reactants and products apart; closed-shell steps only)

Reactant: C[C@H](O)[C@@](N)(F)CN
Product: C/C(O)=C(/N)CN.F
Barrier: 171 ± 2 kJ/mol
Reaction energy: +70 ± 2 kJ/mol

Reactant: C[C@H](O)[C@@](N)(F)CN
Product: C=CC(N)(F)CN.O
Barrier: 314 ± 2 kJ/mol
Reaction energy: +74 ± 2 kJ/mol

Reactant: C[C@H](O)[C@@](N)(F)CN
Product: C/C(O)=C(\N)CN.F
Barrier: 335 ± 2 kJ/mol
Reaction energy: +91 ± 2 kJ/mol

Reactant: C[C@H](O)[C@@](N)(F)CN
Product: C.NCC(N)(F)C=O
Barrier: 397 ± 2 kJ/mol
Reaction energy: +78 ± 2 kJ/mol


Reactant: C=CN(C)CN.C=N/C=C(/C)N
Product: C=N[C@H](C(=C)N)[C@H](C)N(C)CN
Barrier: 151 ± 4 kJ/mol
Reaction energy: -42 ± 4 kJ/mol


Reactant: CC(=O)/[O+]=C(/C)CC1CO1
Product: CC(=[OH+])O/C(C)=C/C1CO1
Barrier: 107 ± 2 kJ/mol
Reaction energy: +31 ± 2 kJ/mol

Reactant: CC(=O)/[O+]=C(/C)CC1CO1
Product: CC(=O)OC1(C)CC=[O+]C1
Barrier: 160 ± 2 kJ/mol
Reaction energy: -101 ± 2 kJ/mol


Reactant: OC1(OCBr)CC1
Product: O=C1CC1.OCBr
Barrier: 232 ± 2 kJ/mol
Reaction energy: +95 ± 2 kJ/mol

Reactant: OC1(OCBr)CC1
Product: CCC(=O)OCBr
Barrier: 243 ± 2 kJ/mol
Reaction energy: -152 ± 2 kJ/mol

Reactant: OC1(OCBr)CC1
Product: OC1(Br)CCCO1
Barrier: 314 ± 2 kJ/mol
Reaction energy: -133 ± 2 kJ/mol

Reactant: OC1(OCBr)CC1
Product: BrCOC1=CC1.O
Barrier: 368 ± 2 kJ/mol
Reaction energy: +183 ± 2 kJ/mol


Reactant: C=C1C(=S)NNCC1C
Product: C=C1C(S)=NNCC1C
Barrier: 132 ± 3 kJ/mol
Reaction energy: +5 ± 3 kJ/mol

Reactant: C=C1C(=S)NNCC1C
Product: CC1=C([S-])[NH+]=NCC1C
Barrier: 239 ± 3 kJ/mol
Reaction energy: +90 ± 9 kJ/mol

Reactant: C=C1C(=S)NNCC1C
Product: C=C1C(=S)N[NH2+]C[C-]1C
Barrier: 308 ± 3 kJ/mol
Reaction energy: +284 ± 3 kJ/mol

Reactant: C=C1C(=S)NNCC1C
Product: C[C@H]1CNN2C(=S)[C@]12C
Barrier: 426 ± 3 kJ/mol
Reaction energy: +118 ± 3 kJ/mol


Reactant: CC(N)C=O.N#CSCS
Product: C/C(N)=C/OC(=N)SCS
Barrier: 140 ± 3 kJ/mol
Reaction energy: -37 ± 3 kJ/mol

Reactant: CC(N)C=O.N#CSCS
Product: CC(C=O)NC(=N)SCS
Barrier: 192 ± 3 kJ/mol
Reaction energy: -80 ± 3 kJ/mol

Reactant: CC(N)C=O.N#CSCS
Product: C=O.CC(N)SCSC#N
Barrier: 225 ± 3 kJ/mol
Reaction energy: +39 ± 3 kJ/mol


Reactant: CC(C)(O)N(O)C(C)(F)S
Product: CC(C)(O)[NH+](O)C(C)(F)[S-]
Barrier: 121 ± 3 kJ/mol
Reaction energy: +43 ± 3 kJ/mol

Reactant: CC(C)(O)N(O)C(C)(F)S
Product: CC(C)=O.CC(F)(S)NO
Barrier: 201 ± 3 kJ/mol
Reaction energy: +29 ± 3 kJ/mol


Reactant: FCCC#CN=C=S
Product: C=CC#CN=C=S.F
Barrier: 259 ± 2 kJ/mol
Reaction energy: +44 ± 2 kJ/mol

Reactant: FCCC#CN=C=S
Product: FCC=C=C1N=C1S
Barrier: 296 ± 2 kJ/mol
Reaction energy: +182 ± 2 kJ/mol

Reactant: FCCC#CN=C=S
Product: FC(N=C=S)=C1CC1
Barrier: 328 ± 2 kJ/mol
Reaction energy: 0 ± 2 kJ/mol

Reactant: FCCC#CN=C=S
Product: FCC=C=C=NC=S
Barrier: 362 ± 2 kJ/mol
Reaction energy: +107 ± 2 kJ/mol

Reactant: FCCC#CN=C=S
Product: FC1CC1=C=NC=S
Barrier: 377 ± 2 kJ/mol
Reaction energy: +126 ± 2 kJ/mol

Reactant: FCCC#CN=C=S
Product: C#CN=C=S.C=CF
Barrier: 486 ± 3 kJ/mol
Reaction energy: +117 ± 2 kJ/mol